Easiest reactions found, calculated (gas phase, electronic energies; products apart; closed-shell steps only; machine-learned potential)

product, barrier, reaction energy (kcal/mol)

Start: N#CC(=O)CB(O)O
C=C(C#N)OB(O)O	33 ± 1	-17 ± 1  ([1,3] shift of a group)
C=C=O.N#CB(O)O	52 ± 1	+15 ± 1  (loss of ketene)
N#C/C(O)=C/B(O)O	63 ± 1	-2 ± 1  ([1,3] hydrogen shift)
N=C1OB(O)CC1=O	64 ± 1	0 ± 1


Start: COCC(=O)CF
C=C(O)CF.C=O	60 ± 1	+16 ± 1  (loss of formaldehyde)
COC/C(O)=C\F	70 ± 1	+9 ± 1  ([1,3] hydrogen shift)
CO/C=C(/O)CF	70 ± 1	+10 ± 1  ([1,3] hydrogen shift)
CF.COC=C=O	85 ± 1	+37 ± 1  (loss of fluoromethane)
COCCC(=O)F	86 ± 1	-21 ± 1
C.O=CC(=O)CF	88 ± 2	+3 ± 1  (loss of methane)
COC(=O)CCF	106 ± 1	-27 ± 1


Start: CCC(=O)CNC(C)=O
CCC1(O)CN=C(C)O1	45 ± 1	+8 ± 1
C/C=C1/CNC(C)(O)O1	51 ± 1	+22 ± 1
CCC(=O)C/N=C(\C)O	51 ± 1	+15 ± 1  ([1,3] hydrogen shift)
C=C1NCC(O)(CC)O1	58 ± 1	+22 ± 1
C=C=O.CCC(=O)CN	77 ± 1	+43 ± 1  (loss of ketene)
CC.CC(=O)NC=C=O	82 ± 1	+35 ± 1  (loss of ethane)


Start: O=C(CC1CCC1)C(F)F
O/C(=C\C1CCC1)C(F)F	75 ± 1	+7 ± 1  ([1,3] hydrogen shift)
CCC/C=C/C(=O)C(F)F	80 ± 1	-6 ± 1
C=C(CC)CC(=O)C(F)F	81 ± 2	-5 ± 1


Start: CC#CCC(=O)c1ccco1
Cc1ccc(-c2ccco2)o1	59 ± 1	-31 ± 1
CC1=C=CC(=O)C12CC=CO2	104 ± 2	+43 ± 1


Start: CC(=O)CC(=O)O
C=C(C)O.O=C=O	27 ± 1	+4 ± 1  (loss of carbon dioxide)
C=C(O)OC(C)=O	56 ± 1	+18 ± 1  ([1,3] shift of a group)
C/C(O)=C\C(=O)O	59 ± 1	+5 ± 1  ([1,3] hydrogen shift)
C/C(O)=C/C(=O)O	61 ± 1	-4 ± 1  ([1,3] hydrogen shift)
C=C(O)O.C=C=O	63 ± 1	+52 ± 1  (loss of ketene)
C=C1CC(O)(O)O1	66 ± 1	+35 ± 1
C=C(O)CC(=O)O	71 ± 1	+10 ± 1  ([1,3] hydrogen shift)
CC(=O)C=C=O.O	73 ± 1	+30 ± 1  (loss of water)


Start: C[Si](C)(C)CC(=O)C1CCC1
C[Si](C)(C)CC(O)=C1CCC1	72 ± 1	+13 ± 1  ([1,3] hydrogen shift)
C=[Si](C)C.CC(=O)C1CCC1	91 ± 1	+55 ± 1


Start: CP(C)CC(=O)Cl
CP(C)C=C=O.Cl	40 ± 1	+24 ± 1  (loss of hydrogen chloride)
C=C(O)Cl.C=PC	53 ± 1	+51 ± 1
C=C=O.CP(C)Cl	57 ± 1	+17 ± 1  (loss of ketene)
C=C(Cl)OP(C)C	61 ± 1	+14 ± 1  ([1,3] shift of a group)
CP1CC(=O)C1.Cl	67 ± 1	+21 ± 1  (loss of hydrogen chloride)
CP(C)/C=C(\O)Cl	73 ± 1	+16 ± 1  ([1,3] hydrogen shift)
CP(C)CCl.[C-]#[O+]	88 ± 1	+13 ± 1  (loss of carbon monoxide)


Start: O=CCOC(F)(F)F
O/C=C/OC(F)(F)F	68 ± 1	+9 ± 1  ([1,3] hydrogen shift)
O=C(F)F.O=CCF	75 ± 1	+12 ± 1
FC(F)(F)OC1CO1	78 ± 1	+18 ± 1
FC1COC(F)(F)O1	81 ± 1	-9 ± 1
O=C=COC(F)(F)F.[H][H]	82 ± 1	+48 ± 1  (loss of hydrogen)
C=C=O.OC(F)(F)F	84 ± 1	+8 ± 1  (loss of ketene)


Start: CC(=O)C(=O)COC(F)(F)F
CC1(O)O/C1=C/OC(F)(F)F	57 ± 1	+36 ± 1
C=C(O)C(=O)COC(F)(F)F	72 ± 1	+9 ± 1  ([1,3] hydrogen shift)
CC(=O)C1(F)COC(F)(F)O1	74 ± 1	-6 ± 1
CC(=O)C(C=O)OC(F)(F)F	78 ± 1	+3 ± 1
CC(=O)C(=O)CF.O=C(F)F	80 ± 1	+12 ± 1
O=CCC(=O)COC(F)(F)F	82 ± 1	+2 ± 1
C=C=O.O=CCOC(F)(F)F	86 ± 1	+29 ± 1  (loss of ketene)


Start: CS(=O)(=O)CC(=O)C1CO1
CS(=O)(=O)CC(=O)CC=O	57 ± 2	-21 ± 1
CS(=O)(=O)/C=C(\O)C1CO1	57 ± 1	+4 ± 1  ([1,3] hydrogen shift)
CS(=O)(O)=CC(=O)C1CO1	63 ± 1	+36 ± 1  ([1,3] hydrogen shift)
C=S1(=O)CC(O)(C2CO2)O1	66 ± 1	+56 ± 1
CC(=O)C(=O)CS(C)(=O)=O	69 ± 2	-24 ± 1
C=S(=O)(O)CC(=O)C1CO1	69 ± 1	+45 ± 1  ([1,3] hydrogen shift)
CS(=O)(=O)C/C(O)=C1/CO1	78 ± 1	+19 ± 1  ([1,3] hydrogen shift)


Start: C#CC(=O)CCl
C#C/C(O)=C\Cl	66 ± 1	+7 ± 1  ([1,3] hydrogen shift)
O=C1C=C1CCl	71 ± 1	+6 ± 1
C#CC1(Cl)CO1	72 ± 1	+24 ± 1
O=C1C/C1=C\Cl	74 ± 2	+13 ± 1
C=C1C(=O)C1Cl	76 ± 2	+17 ± 1